Isomers by computed energy, kcal/mol (gas phase, electronic energies; best shapes found; ±0.6 kcal/mol)

isomer,energy
CCC(O)CC(F)(F)F,0.0
CCCC(O)C(F)(F)F,2.9
CCC(O)C(F)(F)CF,15.9